Calculated reaction path (gas phase, electronic energies; machine-learned potential, ±0.03 eV)

C/C=C/c1ccncc1 → C[C@H]1C=C2C=CN=C[C@@H]21 (ring closure (ring of 4))

Reactant (Å):
C 0.7 -0.5 0.5
C 1.5 -1.1 -0.3
C 2.6 -2.0 0.1
C -0.4 0.4 0.2
C -0.6 1.0 -1.0
C -1.6 1.8 -1.2
N -2.6 2.1 -0.3
C -2.5 1.5 0.8
C -1.4 0.6 1.1
H 0.8 -0.8 1.6
H 1.4 -0.8 -1.4
H 3.6 -1.6 -0.2
H 2.6 -2.2 1.1
H 2.5 -3.0 -0.4
H 0.2 0.9 -1.8
H -1.7 2.4 -2.2
H -3.3 1.7 1.6
H -1.4 0.1 2.1

Transition state (Å), 2.68 eV above it:
C 0.5 -0.9 1.0
C 1.0 -1.0 -0.4
C 2.4 -1.2 -0.8
C -0.4 0.2 0.9
C 0.0 0.8 -0.3
C -1.1 1.3 -1.1
N -2.2 1.6 -0.6
C -2.4 1.3 0.8
C -1.6 0.6 1.5
H 0.9 -1.4 1.8
H 0.2 -1.4 -1.1
H 2.6 -0.7 -1.7
H 3.1 -1.0 0.0
H 2.5 -2.3 -1.0
H 1.0 1.3 -0.4
H -0.9 1.6 -2.1
H -3.4 1.6 1.1
H -1.9 0.2 2.5

Product (Å), at 1.98 eV:
C 0.3 -1.2 0.8
C 0.8 -0.9 -0.6
C 2.3 -0.8 -0.8
C -0.3 -0.1 1.0
C 0.1 0.5 -0.3
C -1.1 1.0 -1.1
N -2.1 1.4 -0.5
C -2.2 1.3 0.9
C -1.4 0.6 1.7
H 0.4 -2.1 1.5
H 0.4 -1.5 -1.3
H 2.6 -0.4 -1.7
H 2.8 -0.2 0.0
H 2.8 -1.8 -0.7
H 0.8 1.3 -0.3
H -1.1 1.0 -2.2
H -3.1 1.9 1.3
H -1.6 0.4 2.7

Changing bonds at start, saddle and product (Å; atoms numbered as listed): C2–C5 3.04, 1.98, 1.57